Computed reactions and their energies (gas phase, electronic energies; reactants and products apart; closed-shell steps only)

product, reaction energy (kJ/mol)

Reactions of C#COC(C)=C=CO
CC#CC(O)C=C=O	-161 ± 1  ([3,3] sigmatropic shift)
C#CO.CC#CC=O	35 ± 1
C=C=C=CO.C=C=O	-38 ± 1  (loss of ketene)

* * *

Reactions of C/N=C(\C)C=O.OC(=S)N=S
C/N=C(\C)C1OSN=C(O)S1	-139 ± 9  ([4+2] cycloaddition)
C=NC(C)(C=O)SNC(O)=S	-176 ± 9  (addition)
C/C(C=O)=N\CS/N=C(/O)S	-163 ± 9  (addition)
C=N[C@@](C)(C=O)S[C@H](O)N=S	-13 ± 9  (addition)
C=N[C@@](C)(C=O)S[C@@H](O)N=S	-3 ± 9  (addition)
CC1=[N+](CS/N=C(/O)[S-])C1O	10 ± 9

* * *

Reactions of C/C=C(/F)S.CN1[C@@H]2B[C@@H]21
C/C=C(/F)S[BH-]1C2C1[NH+]2C	-162 ± 3  (addition)
CC[C@@](F)(S)B1[C@@H]2[C@H]1N2C	-129 ± 3  (addition)

* * *

Reactions of C=NC.[CH2-][S+](C)C
[CH2-][S+](C)CCNC	-86 ± 2  (addition)

* * *

Reactions of C/C=N\CN1CC1F
C=NCC.FC1C=N1	116 ± 2
C=NC(F)C/N=C/C	-83 ± 2
C=NCC.FC1=NC1	135 ± 2
C/C=N\C=N/CCF	-76 ± 2
C/C=N\C=N/C(C)F	-106 ± 2
C[C@@H]1NCN2[C@H]1[C@H]2F	-65 ± 2

* * *

Reactions of CC/C(Cl)=C/C(C)C
CC=C=CC(C)C.Cl	130 ± 2  (loss of hydrogen chloride)
C.C=C/C=C(\Cl)CC	77 ± 2  (loss of methane)
CC[C@@H](Cl)[C@H]1C[C@H]1C	32 ± 2

* * *

Reactions of O=C=NCS/C=C\O
C=NC(=O)C(O)C=S	78 ± 2  ([3,3] sigmatropic shift)
CN=C=O.O=CC=S	86 ± 2
C=CO.O=C=NC=S	97 ± 2
O=C=NSC/C=C\O	41 ± 2
O=C1N=CSC1CO	-40 ± 2

* * *

Reactions of CC(C)(C)[Si](C)(C)C#N
C.C=[Si](C#N)C(C)(C)C	234 ± 3  (loss of methane)
C=[Si](C)C#N.CC(C)C	230 ± 3
CC(C)(C)[Si]1(C)CC1=N	243 ± 3
C.CC1(C)C[Si]1(C)C#N	173 ± 3  (loss of methane)